Isomers, calculated energies in kJ/mol (gas phase, electronic energies; best shapes found; from a machine-learned potential)

C/C(C=S)=C\O[SiH3] < C=C(C=S)C(O)[SiH3] < CC(=C=S)C(O)[SiH3] < C[C@]1(C=S)O[C@@H]1[SiH3] < CC(O)(C=[SiH2])C=S < CC(=C\[S-])/[O+]=C\[SiH3]
0, 135 ± 2, 152 ± 2, 179 ± 2, 190 ± 2, 285 ± 9